Computed reactions, easiest found (electronic energies, gas phase; machine-learned potential, ±0.4 kcal/mol)

**C=C1OCC[C@H](O)[C@@H]1C**
→ C/C=C(\C)OCCC=O: barrier 40.5 kcal/mol, energy change 9.1 kcal/mol
→ C=C[C@H](O)[C@H](C)C(C)=O: barrier 62.6 kcal/mol, energy change -2.0 kcal/mol
→ C=C[C@H](O)[C@H](C)C(=C)O: barrier 78.0 kcal/mol, energy change 8.8 kcal/mol
→ C=C(CC)OCCC=O: barrier 89.5 kcal/mol, energy change 8.7 kcal/mol
→ C=C(OCC)C(C)C=O: barrier 90.8 kcal/mol, energy change 7.3 kcal/mol
→ C=C[C@@H](C)[C@@H](O)CC=O: barrier 96.4 kcal/mol, energy change 5.5 kcal/mol